Calculated reaction path (electronic energies, gas phase; ±2 kJ/mol)

C=NC1=COC1[SiH3] → C=N/C(C=O)=C/[SiH3] (ring opening)

Start (Å)
C 1.006 -1.684 1.364
N 1.466 -0.496 1.251
C 0.655 0.457 0.691
C 0.789 1.770 0.428
O -0.457 1.983 -0.127
C -0.737 0.536 0.079
Si -1.001 -0.252 -1.607
H 0.004 -1.969 1.036
H 1.634 -2.446 1.806
H 1.513 2.562 0.517
H -1.568 0.426 0.776
H -1.159 -1.711 -1.433
H 0.183 0.035 -2.433
H -2.220 0.296 -2.229

Saddle point (Å), 108 kJ/mol above the start
C 0.990 -1.563 1.758
N 1.374 -0.366 1.516
C 0.625 0.376 0.628
C 0.828 1.638 0.124
O -0.315 2.057 -0.344
C -0.711 0.130 0.110
Si -1.080 -0.073 -1.715
H 0.160 -2.042 1.233
H 1.517 -2.137 2.509
H 1.732 2.223 -0.004
H -1.473 -0.206 0.821
H -1.324 -1.520 -1.927
H 0.088 0.339 -2.505
H -2.305 0.653 -2.088

Product (Å), -117 kJ/mol from the start
C 1.383 -1.274 1.913
N 0.936 -0.094 1.763
C 0.335 0.240 0.533
C 0.748 1.564 0.009
O 0.349 1.991 -1.053
C -0.615 -0.477 -0.096
Si -1.479 0.040 -1.677
H 1.358 -2.018 1.113
H 1.808 -1.555 2.869
H 1.440 2.140 0.639
H -0.918 -1.404 0.379
H -2.459 -1.039 -1.939
H -0.559 0.096 -2.825
H -2.222 1.299 -1.509

Changing bonds at start, saddle and product (Å; atoms numbered as listed): O5-C6 1.49, 2.02, 2.82


C[C@]1(O)CNN[C@]1(C)Cl → C=C1NNCC1(C)O.Cl (loss of hydrogen chloride)

Start (Å)
C 1.873 -0.479 -0.141
C 0.505 0.102 -0.415
O 0.031 -0.323 -1.691
C 0.424 1.620 -0.441
N -1.009 1.911 -0.370
N -1.599 0.804 0.361
C -0.600 -0.200 0.628
C -1.173 -1.598 0.613
Cl 0.116 0.044 2.315
H 2.315 -0.062 0.759
H 1.820 -1.562 -0.021
H 2.518 -0.259 -0.991
H 0.125 -1.276 -1.748
H 0.937 2.035 0.426
H 0.848 2.029 -1.354
H -1.374 1.801 -1.308
H -1.976 1.168 1.224
H -1.627 -1.782 -0.359
H -0.402 -2.339 0.821
H -1.946 -1.686 1.373

Saddle point (Å), 98 kJ/mol above the start
C 1.616 -0.639 -0.522
C 0.311 0.077 -0.762
O -0.189 -0.106 -2.085
C 0.356 1.580 -0.515
N -1.034 1.963 -0.209
N -1.539 0.773 0.383
C -0.805 -0.299 0.208
C -0.886 -1.480 0.962
Cl 0.789 -0.196 3.031
H 1.924 -0.526 0.517
H 1.517 -1.703 -0.740
H 2.377 -0.226 -1.182
H -0.194 -1.047 -2.280
H 0.965 1.783 0.365
H 0.720 2.128 -1.379
H -1.535 2.070 -1.087
H -2.256 0.866 1.083
H -0.387 -2.342 0.540
H -0.119 -1.041 1.902
H -1.827 -1.689 1.456

Product (Å), 56 kJ/mol from the start
C 1.604 -0.692 -0.610
C 0.291 0.033 -0.792
O -0.177 -0.079 -2.139
C 0.336 1.526 -0.487
N -1.061 1.899 -0.247
N -1.658 0.720 0.316
C -0.820 -0.382 0.156
C -0.967 -1.583 0.735
Cl 0.740 0.124 3.267
H 1.988 -0.560 0.400
H 1.488 -1.758 -0.803
H 2.329 -0.299 -1.320
H -0.561 -0.954 -2.245
H 0.918 1.702 0.418
H 0.749 2.100 -1.314
H -1.502 2.006 -1.153
H -1.986 0.889 1.253
H -0.253 -2.368 0.545
H 0.168 -0.567 2.336
H -1.817 -1.807 1.364

Bond lengths, start to saddle to product (Å; atoms in order): C7-Cl9 1.85, 3.24, 3.52; C8-H19 1.09, 1.29, 2.21; Cl9-H19 2.86, 1.68, 1.29


C=CC(C)(Cl)CP → C/C=C(/C)Cl.C=P

Start (Å)
C 2.241 0.022 -0.161
C 1.076 -0.300 0.392
C -0.246 0.396 0.230
C -0.664 1.000 1.568
Cl -0.125 1.758 -0.942
C -1.328 -0.580 -0.252
P -1.146 -1.455 -1.873
H 3.127 -0.555 0.061
H 2.332 0.858 -0.838
H 1.022 -1.149 1.067
H -0.754 0.206 2.311
H 0.082 1.714 1.909
H -1.624 1.505 1.474
H -1.425 -1.357 0.511
H -2.285 -0.055 -0.279
H 0.229 -1.757 -1.773
H -0.931 -0.315 -2.675

Saddle point (Å), 188 kJ/mol above the start
C 1.853 -0.471 -0.665
C 1.115 -0.144 0.520
C -0.057 0.607 0.454
C -0.774 1.007 1.716
Cl -0.071 1.916 -0.741
C -1.316 -0.660 -0.370
P -0.828 -1.468 -1.842
H 2.708 -1.121 -0.512
H 2.085 0.371 -1.310
H 1.189 -0.800 1.381
H -0.763 0.176 2.420
H -0.279 1.863 2.172
H -1.806 1.279 1.508
H -1.498 -1.320 0.472
H -2.061 0.120 -0.469
H 1.060 -1.076 -1.311
H -0.974 -0.346 -2.695

Product (Å), 79 kJ/mol from the start
C 1.888 -0.434 -0.602
C 1.101 -0.096 0.617
C 0.292 0.946 0.797
C -0.495 1.238 2.030
Cl 0.043 2.117 -0.474
C -1.894 -1.107 -0.957
P -1.461 -1.864 -2.378
H 2.953 -0.472 -0.371
H 1.731 0.291 -1.395
H 1.182 -0.771 1.462
H -0.297 0.478 2.784
H -0.233 2.215 2.432
H -1.563 1.248 1.810
H -2.184 -1.707 -0.104
H -1.903 -0.035 -0.819
H 1.601 -1.419 -0.975
H -1.178 -0.693 -3.126

Changing bonds at start, saddle and product (Å; atoms numbered as listed): C3-C6 1.53, 1.97, 3.47; P7-H16 1.41, 2.00, 3.40; C1-H16 3.13, 1.19, 1.09